Calculated reaction path (gas phase, no zero-point energy; from a machine-learned potential, ±0.6 kcal/mol)

C=C(C)NC#CC#CBr → CC(C)=NC#CC#CBr ([1,3] hydrogen shift)

15
reactant, positions in Å
C 2.39 1.21 -1.17
C 1.33 0.73 -0.50
C 0.79 1.33 0.75
N 0.67 -0.43 -0.95
C -0.46 -0.90 -0.42
C -1.48 -1.33 0.08
C -2.63 -1.81 0.63
C -3.66 -2.23 1.11
Br -5.17 -2.86 1.83
H 2.90 2.08 -0.81
H 2.74 0.74 -2.08
H 0.80 0.61 1.56
H 1.37 2.20 1.02
H -0.25 1.63 0.61
H 1.00 -0.85 -1.80

15
transition state, 61.0 kcal/mol above the reactant
C 2.17 1.05 -1.34
C 1.24 0.76 -0.32
C 0.81 1.56 0.86
N 0.79 -0.47 -0.57
C -0.39 -0.96 -0.18
C -1.42 -1.51 0.15
C -2.59 -2.10 0.54
C -3.64 -2.62 0.87
Br -5.17 -3.39 1.37
H 3.00 1.72 -1.17
H 1.71 1.16 -2.32
H 0.57 0.93 1.71
H 1.59 2.27 1.12
H -0.08 2.13 0.60
H 1.75 -0.41 -1.48

15
product, -7.3 kcal/mol relative to the reactant
C 2.29 0.97 -1.35
C 1.09 0.52 -0.59
C 0.43 1.51 0.32
N 0.67 -0.68 -0.76
C -0.41 -1.11 -0.11
C -1.39 -1.61 0.41
C -2.49 -2.14 1.02
C -3.47 -2.61 1.56
Br -4.91 -3.29 2.35
H 3.10 1.23 -0.67
H 2.06 1.87 -1.92
H -0.02 1.01 1.18
H 1.14 2.27 0.66
H -0.37 2.02 -0.22
H 2.62 0.18 -2.03

Bond lengths, start to saddle to product (Å; atoms in order): N4–H15 1.01, 1.31, 2.48; C1–H15 2.56, 1.52, 1.08